[3,3] sigmatropic shift: 12 computed examples (electronic energies, gas phase; closed-shell steps only; machine-learned potential, ±0.6 kcal/mol)

barrier, reaction energy in kcal/mol
C=CON/C(S)=N/C → CN(CC=O)C(=N)S: 22.2, -48.3
C=CON(F)C(=O)Cl → O=CCO/C(Cl)=N/F: 23.0, -28.9
C=C=NC(C)(Cl)C=C → C/C(Cl)=C/CCC#N: 23.1, -32.1
O=C(O)ONC1=CCC1 → N=C1CCC1OC(=O)O: 23.9, -43.4
Cc1nsc(F)c(C)[nH][nH]1 → CC(=N)N1SC1(F)C(C)=N: 31.8, -8.3
CC1(F)C=C2OCC=C21 → C=C[C@]12C(=O)[C@H]1[C@@]2(C)F: 33.1, -3.9
CC1(OC(=O)C#N)C=CC1 → CC1=CC(OC(=O)C#N)C1: 34.2, -1.6
C=C(O)N(C)C1N=C1N → C/N=C(\O)CC1(N)C=N1: 34.2, -2.5
C=CC(C)(C)C(F)C=O → CC(C)=CCO/C=C\F: 47.6, 19.0
C=CC(C)(C)C(F)C=O → CC(C)=CCO/C=C/F: 50.7, 19.4
CC(=O)n1[nH]cc(S)c1=O → CC1=NNC(C(S)=C=O)O1: 55.9, 35.5
C=CC(Cl)(C=C=O)N(C)C → C#COC/C=C(/Cl)N(C)C: 59.8, 39.5